Substituent effects on [R]C=N with cyclopentadiene (addition), calculated (electronic energies, gas phase; relative to separate molecules; lowest routes found; ±0.6 kcal/mol)

R = methoxy: C1=CCC=C1.COC=N → COC(N)C1C=CC=C1

| R | barrier (kcal/mol) | reaction energy (kcal/mol) |
|---|---|---|
| vinyl | 22.3 | -15.9 |
| ethyl | 21.7 | -18.4 |
| carboxymethyl | 22.6 | -19.7 |
| H | 20.5 | -22.1 |
| methoxy | 25.8 | -10.2 |
| difluoromethyl | 22.3 | -22.6 |